Computed reactions, easiest found (gas phase, no zero-point energy; reactants and products apart; closed-shell steps only; machine-learned potential)

From C=C(C)N(/C=N/C)CC
1. C/N=C/N=C(C)C.C=C; reaction energy 23 ± 1 kcal/mol, barrier 64 ± 1 kcal/mol


From CC(=O)CC(C)OC(=O)COC(C)=O
1. C=CCC(C)=O.CC(=O)OCC(=O)O; reaction energy 20 ± 1 kcal/mol, barrier 52 ± 1 kcal/mol
2. C=C1OC[C@](O)(O[C@@H](C)CC(C)=O)O1; reaction energy 34 ± 1 kcal/mol, barrier 62 ± 1 kcal/mol
3. C=C(C)O.C=COC(=O)COC(C)=O; reaction energy 40 ± 1 kcal/mol, barrier 66 ± 1 kcal/mol
4. CC(=O)CC(C)O.CC(=O)OC=C=O; reaction energy 46 ± 1 kcal/mol, barrier 80 ± 1 kcal/mol
5. C.CC(=O)OCC(=O)OC(C)C=C=O; reaction energy 27 ± 1 kcal/mol, barrier 91 ± 1 kcal/mol
6. C.CC(=O)/C=C/OC(=O)COC(C)=O; reaction energy 24 ± 1 kcal/mol, barrier 105 ± 1 kcal/mol


From B/N=C(/C)C(=C)[SiH3]
1. CC1=NBC=C1[SiH3].[H][H]; reaction energy 29 ± 1 kcal/mol, barrier 39 ± 1 kcal/mol
2. CC1=NBCC1[SiH3]; reaction energy -15 ± 1 kcal/mol, barrier 43 ± 1 kcal/mol
3. CC1=C([SiH3])CBN1; reaction energy -34 ± 1 kcal/mol, barrier 44 ± 1 kcal/mol


From CC(C)OC(=O)CP(C)C
1. C=CC.CP(C)CC(=O)O; reaction energy 19 ± 1 kcal/mol, barrier 51 ± 1 kcal/mol
2. CC(C)O/C(O)=C/P(C)C; reaction energy 21 ± 1 kcal/mol, barrier 69 ± 1 kcal/mol
3. CC(C)O.CP(C)C=C=O; reaction energy 36 ± 1 kcal/mol, barrier 78 ± 1 kcal/mol
4. CC(C)OCC(=O)P(C)C; reaction energy 25 ± 1 kcal/mol, barrier 111 ± 2 kcal/mol
5. CPCCC(=O)OC(C)C; reaction energy 7 ± 1 kcal/mol, barrier 120 ± 2 kcal/mol


From C=C(N)OS.NCC1=C(N=S)OO1
1. C=C(NC1(CN)OO/C1=N/S)OS; reaction energy -37 ± 2 kcal/mol, barrier 6 ± 2 kcal/mol


From CC(C)c1ccnn1C
1. CC(C)C1(C)C=CN=N1; reaction energy 23 ± 1 kcal/mol, barrier 66 ± 1 kcal/mol
2. [CH2-][n+]1[nH]ccc1C(C)C; reaction energy 55 ± 1 kcal/mol, barrier 69 ± 1 kcal/mol
3. C/N=C(/C=C=N)C(C)C; reaction energy 31 ± 1 kcal/mol, barrier 95 ± 1 kcal/mol
4. C[C@H]1C[C@@]12C=CNN2C; reaction energy 51 ± 1 kcal/mol, barrier 98 ± 1 kcal/mol


From C=NNSC.NCN/N=C/Cl
1. CSNNCN(CN)/N=C/Cl; reaction energy -11 ± 1 kcal/mol, barrier 47 ± 1 kcal/mol


From C=CC(F)N(C)OC
1. C=C=CN(C)OC.F; reaction energy 28 ± 1 kcal/mol, barrier 45 ± 1 kcal/mol
2. C=CC(F)N=C.CO; reaction energy -16 ± 1 kcal/mol, barrier 60 ± 1 kcal/mol
3. C=C/C(F)=N/C.CO; reaction energy -26 ± 1 kcal/mol, barrier 61 ± 1 kcal/mol
4. C/C=C\F.C=NOC; reaction energy 12 ± 1 kcal/mol, barrier 64 ± 1 kcal/mol
5. C=C/C(F)=N\C.CO; reaction energy -23 ± 1 kcal/mol, barrier 64 ± 2 kcal/mol